Computed reactant, transition state and product (electronic energies, gas phase; machine-learned potential, ±0.6 kcal/mol)

C#COCN1CC(Cl)=C=NS1 → C#COCN=C.S=NC#CCl (retro-[4+2] cycloaddition)

Reactant (Å):
C -3.45 -1.75 -0.89
C -2.50 -1.42 -0.23
O -1.47 -1.07 0.48
C -0.27 -0.91 -0.31
N 0.72 -0.37 0.58
C 0.52 1.04 0.93
C 1.61 1.92 0.34
Cl 2.15 3.29 1.22
C 2.32 1.29 -0.58
N 2.60 0.21 -1.11
S 2.28 -0.92 0.35
H -4.30 -2.05 -1.45
H -0.51 -0.23 -1.14
H 0.05 -1.88 -0.68
H -0.49 1.30 0.64
H 0.61 1.17 2.01

Transition state (Å), 38 kcal/mol above it:
C -3.27 -1.07 -1.65
C -2.41 -0.76 -0.88
O -1.47 -0.43 -0.03
C -0.30 -1.25 -0.15
N 0.70 -0.79 0.79
C 0.49 0.18 1.60
C 1.63 2.46 0.27
Cl 1.34 3.91 0.99
C 2.05 1.51 -0.36
N 2.26 0.35 -0.98
S 2.52 -0.86 0.07
H -4.05 -1.32 -2.33
H 0.11 -1.16 -1.15
H -0.56 -2.28 0.08
H -0.49 0.65 1.66
H 1.30 0.48 2.25

Product (Å), at +35 kcal/mol:
C -3.37 -1.16 -1.65
C -2.54 -0.84 -0.84
O -1.64 -0.51 0.04
C -0.44 -1.31 -0.05
N 0.50 -0.99 0.97
C 0.24 -0.10 1.84
C 2.09 2.86 -0.08
Cl 1.87 4.37 0.49
C 2.29 1.74 -0.48
N 2.41 0.53 -1.04
S 2.98 -0.66 -0.15
H -4.12 -1.41 -2.35
H 0.02 -1.13 -1.02
H -0.72 -2.36 0.05
H -0.70 0.45 1.86
H 0.99 0.13 2.58

Changing bonds at start, saddle and product (Å; atoms numbered as listed): N5–S11 1.66, 1.96, 2.74; C6–C7 1.53, 2.88, 3.98


C/C=C/CC(C)C → C=CC.C=CCC (loss of propene)

Reactant (Å):
C 2.82 -1.24 -0.84
C 1.70 -1.04 0.13
C 1.04 0.11 0.29
C -0.09 0.31 1.26
C -1.45 0.58 0.60
C -1.92 -0.63 -0.21
C -1.42 1.83 -0.27
H 3.03 -0.33 -1.39
H 3.73 -1.54 -0.32
H 2.59 -2.03 -1.55
H 1.41 -1.90 0.73
H 1.33 0.96 -0.32
H 0.15 1.16 1.91
H -0.17 -0.57 1.89
H -2.16 0.74 1.41
H -1.24 -0.82 -1.04
H -1.96 -1.52 0.41
H -2.91 -0.45 -0.63
H -2.42 2.06 -0.65
H -0.77 1.69 -1.14
H -1.06 2.70 0.29

Transition state (Å), 62 kcal/mol above it:
C 2.05 -1.39 -1.23
C 1.22 -1.03 -0.03
C 1.26 0.27 0.52
C 0.40 0.58 1.55
C -1.48 0.47 0.58
C -1.47 -0.67 -0.24
C -1.57 1.83 -0.07
H 2.10 -0.56 -1.94
H 3.07 -1.65 -0.95
H 1.63 -2.25 -1.76
H 1.13 -1.83 0.71
H 1.64 1.08 -0.10
H 0.35 1.59 1.94
H 0.15 -0.20 2.27
H -1.95 0.38 1.55
H -0.06 -0.99 -0.35
H -1.86 -1.60 0.15
H -1.60 -0.53 -1.31
H -2.58 2.01 -0.45
H -0.88 1.90 -0.91
H -1.34 2.63 0.63

Product (Å), at +24 kcal/mol:
C 2.63 -0.92 -0.60
C 1.35 -0.57 0.14
C 1.42 0.78 0.78
C 1.26 1.01 2.08
C -2.44 -0.16 -0.10
C -2.64 -1.22 -0.87
C -2.05 1.19 -0.60
H 2.86 -0.18 -1.37
H 3.48 -0.96 0.08
H 2.55 -1.89 -1.09
H 1.13 -1.32 0.90
H 1.64 1.61 0.12
H 1.33 2.01 2.50
H 1.04 0.20 2.77
H -2.57 -0.25 0.97
H 0.51 -0.58 -0.57
H -2.92 -2.18 -0.45
H -2.52 -1.17 -1.95
H -2.79 1.94 -0.34
H -1.94 1.19 -1.69
H -1.10 1.51 -0.16

Changing bonds at start, saddle and product (Å; atoms numbered as listed): C4–C5 1.54, 2.12, 4.45; C6–H16 1.09, 1.45, 3.23; C2–H16 3.17, 1.32, 1.09


C=C1N=C(C)C(=C)SN1 → C=C1SN=C(C)N=C1C ([1,3] hydrogen shift)

Reactant (Å):
C -1.86 -2.40 0.38
C -1.31 -1.19 0.20
N 0.01 -1.10 -0.25
C 0.68 0.01 -0.23
C 2.04 -0.01 -0.85
C 0.21 1.27 0.39
C 0.93 2.40 0.39
S -1.30 1.18 1.28
N -2.11 -0.02 0.39
H -2.87 -2.48 0.74
H -1.28 -3.28 0.17
H 2.24 -1.01 -1.22
H 2.80 0.28 -0.13
H 2.09 0.69 -1.69
H 0.56 3.30 0.85
H 1.92 2.43 -0.06
H -2.42 0.36 -0.49

Transition state (Å), 54 kcal/mol above it:
C -2.15 -1.87 -0.46
C -1.15 -1.12 0.22
N 0.21 -1.17 0.08
C 0.88 -0.07 0.11
C 2.37 -0.11 -0.05
C 0.21 1.24 0.29
C 0.60 2.39 -0.28
S -1.09 1.19 1.48
N -1.79 -0.34 1.09
H -2.70 -1.28 -1.18
H -1.97 -2.90 -0.75
H 2.70 -1.14 -0.09
H 2.86 0.42 0.76
H 2.66 0.39 -0.98
H 0.05 3.30 -0.13
H 1.49 2.42 -0.90
H -2.81 -0.96 0.65

Product (Å), at -15 kcal/mol:
C -2.14 -2.09 -0.17
C -1.35 -0.90 0.28
N -0.01 -0.93 -0.14
C 0.74 0.12 -0.06
C 2.16 -0.01 -0.50
C 0.27 1.43 0.42
C 0.88 2.59 0.15
S -1.11 1.35 1.50
N -1.92 -0.03 1.03
H -2.20 -2.10 -1.26
H -1.64 -3.00 0.13
H 2.37 -1.05 -0.72
H 2.84 0.37 0.26
H 2.33 0.58 -1.40
H 0.48 3.53 0.51
H 1.80 2.62 -0.41
H -3.14 -2.05 0.25

Bond lengths, start to saddle to product (Å; atoms in order): N9–H17 1.01, 1.27, 2.49; C1–H17 2.95, 1.57, 1.09